Calculated relative energies of isomers, kJ/mol (gas phase, no zero-point energy; best shapes found; ±1.2 kJ/mol)

isomer,energy
CC(C)CCC=O,0
C=CC(O)C(C)C,41
CC(C)/C=C/CO,47
CC(C)[C@@H]1C[C@H]1O,73
CC(C)CC1CO1,91